Lowest calculated barriers found (gas phase, electronic energies; reactants and products apart; closed-shell steps only)

Start: COC(=O)C(=S)CCCl
- C=O.O=C=C(S)CCCl: Ea = 58.5 ± 0.6 kcal/mol, ΔE = 33.6 ± 0.6 kcal/mol  (loss of formaldehyde)
- C=CC(=S)C(=O)OC.Cl: Ea = 59.4 ± 0.6 kcal/mol, ΔE = 16.0 ± 0.6 kcal/mol  (loss of hydrogen chloride)
- COC(=O)/C(S)=C\CCl: Ea = 59.9 ± 0.6 kcal/mol, ΔE = 0.8 ± 0.6 kcal/mol  ([1,3] hydrogen shift)
- COC(=O)C(=S)C(C)Cl: Ea = 76.4 ± 0.6 kcal/mol, ΔE = -0.6 ± 0.6 kcal/mol

---

Start: CC(C)(C)C(=S)Cc1ccc(C(F)(F)F)cc1
- CC(C)(C)C1=C[C@H]2C=CC(C(F)(F)F)=C[C@H]2S1: Ea = 70.1 ± 2.4 kcal/mol, ΔE = 14.3 ± 1.2 kcal/mol

---

Start: CC(C)C(=S)Cc1ccc(Cl)cc1
- C=CC.S=CCc1ccc(Cl)cc1: Ea = 70.1 ± 2.2 kcal/mol, ΔE = 29.9 ± 0.9 kcal/mol  (loss of propene)

---

Start: C=C(S)C(C)C(=C)Cl
- C=C1S[C@](C)(Cl)[C@H]1C: Ea = 45.6 ± 2.1 kcal/mol, ΔE = -6.4 ± 0.6 kcal/mol
- C[C@H]1C(=S)CC[C@H]1Cl: Ea = 51.8 ± 2.1 kcal/mol, ΔE = -22.3 ± 0.6 kcal/mol
- C[C@H]1C(=S)CC[C@@H]1Cl: Ea = 52.9 ± 2.1 kcal/mol, ΔE = -22.3 ± 0.6 kcal/mol
- C[C@H]1[C@@]2(Cl)CC[C@@]12S: Ea = 53.9 ± 0.6 kcal/mol, ΔE = 10.7 ± 0.6 kcal/mol
- C=C(Cl)C(C)C(C)=S: Ea = 56.9 ± 0.6 kcal/mol, ΔE = -2.9 ± 0.6 kcal/mol  ([1,3] hydrogen shift)
- C=C=C(C)C(=C)S.Cl: Ea = 67.7 ± 0.6 kcal/mol, ΔE = 26.4 ± 0.6 kcal/mol  (loss of hydrogen chloride)
- C#CS.C/C=C(\C)Cl: Ea = 71.2 ± 0.6 kcal/mol, ΔE = 38.8 ± 0.6 kcal/mol
- C=C(Cl)[C@]1(C)C[C@@H]1S: Ea = 75.4 ± 0.6 kcal/mol, ΔE = 7.1 ± 0.6 kcal/mol

---

Start: OB(O)C(=S)COc1ccccc1
- OB(O)[C@]12COC3=C[C@H](C=C[C@H]31)S2: Ea = 36.9 ± 0.9 kcal/mol, ΔE = 31.1 ± 1.0 kcal/mol
- OB(O)C1=COC2(C=CC=CC2)S1: Ea = 58.8 ± 0.9 kcal/mol, ΔE = 9.1 ± 0.9 kcal/mol
- OB1O[C@H]2C=CC=C[C@@H]2OCC1=S: Ea = 87.4 ± 0.9 kcal/mol, ΔE = 33.1 ± 0.9 kcal/mol
- OB(O)C1=CO[C@H]2C=CC=C[C@H]2S1: Ea = 90.1 ± 2.2 kcal/mol, ΔE = 9.9 ± 0.9 kcal/mol

---

Start: CCC#CC(=S)C(C)=N
- CCC1=C=C([S-])C(C)=[NH+]1: Ea = 33.5 ± 0.6 kcal/mol, ΔE = 21.3 ± 2.1 kcal/mol  (ring closure (ring of 5))
- C=C(N)C(=S)C#CCC: Ea = 67.2 ± 0.6 kcal/mol, ΔE = -0.8 ± 0.6 kcal/mol  ([1,3] hydrogen shift)
- C=C=N.CCC=C=C=S: Ea = 67.3 ± 0.6 kcal/mol, ΔE = 36.3 ± 0.6 kcal/mol

---

Start: C[Si](C)(C)C(=S)CCC(=O)O
- C[Si](C)(C)C1(S)CC=C(O)O1: Ea = 45.8 ± 0.8 kcal/mol, ΔE = 21.2 ± 0.8 kcal/mol
- C[Si](C)(C)C1CCC(=O)OS1: Ea = 61.1 ± 0.8 kcal/mol, ΔE = 9.5 ± 0.8 kcal/mol
- C[Si](C)(C)/C(S)=C/CC(=O)O: Ea = 64.3 ± 0.8 kcal/mol, ΔE = -0.3 ± 0.8 kcal/mol  ([1,3] hydrogen shift)
- CCC(=S)[Si](C)(C)C.O=C=O: Ea = 80.0 ± 0.8 kcal/mol, ΔE = -3.5 ± 0.8 kcal/mol  (loss of carbon dioxide)
- C[Si](C)(C)C1=CCC(O)OS1: Ea = 94.7 ± 2.1 kcal/mol, ΔE = 24.0 ± 0.8 kcal/mol

---

Start: CCN1OCNCC1C
- C/C=N/C(C)CNCO: Ea = 59.2 ± 0.7 kcal/mol, ΔE = -28.6 ± 0.6 kcal/mol

---

Start: BrCN=C1CC1.FC1=CC=NC1
- F[C@H]1CN=C[C@@H]1C1(/N=C\Br)CC1: Ea = 30.9 ± 0.8 kcal/mol, ΔE = -35.6 ± 0.8 kcal/mol  (addition)
- C=C1C[C@H]2C=NC[C@@]2(F)N1CBr: Ea = 35.7 ± 0.8 kcal/mol, ΔE = -63.8 ± 0.8 kcal/mol
- F[C@H]1CN=C[C@@H]1C1(/N=C/Br)CC1: Ea = 37.0 ± 0.8 kcal/mol, ΔE = -33.7 ± 0.8 kcal/mol  (addition)
- F[C@H]1CN=C[C@@H]1N(CBr)C1=CC1: Ea = 58.1 ± 0.8 kcal/mol, ΔE = -4.2 ± 0.8 kcal/mol  (addition)

---

Start: C#C/C([SiH2]C)=C(/C)CO
- C=C=C([SiH2]C)/C(C)=C/O: Ea = 47.5 ± 0.6 kcal/mol, ΔE = -6.8 ± 0.6 kcal/mol  ([1,5] hydrogen shift)
- C=C(C)C(=C=CO)[SiH2]C: Ea = 72.9 ± 0.7 kcal/mol, ΔE = -3.4 ± 0.6 kcal/mol  ([1,5] shift of a group)
- C=C=C([SiH2]C)C(=C)CO: Ea = 80.9 ± 0.6 kcal/mol, ΔE = -2.4 ± 0.6 kcal/mol  ([1,5] hydrogen shift)
- C.C#CC(=[SiH2])/C(C)=C/O: Ea = 91.1 ± 0.6 kcal/mol, ΔE = 40.7 ± 0.6 kcal/mol  (loss of methane)

---

Start: C=C1CC1(Cl)Cl.SCC1(S)CC1
- CC1(SC2(CS)CC2)CC1(Cl)Cl: Ea = 61.9 ± 0.8 kcal/mol, ΔE = -35.5 ± 0.8 kcal/mol  (addition)

---

Start: C[C@H](F)O[C@](C)(F)[SiH3]
- C[C@@H](O[C@H](C)F)[SiH2]F: Ea = 25.2 ± 0.6 kcal/mol, ΔE = -44.1 ± 0.6 kcal/mol
- C=COC(C)(F)[SiH3].F: Ea = 51.2 ± 0.6 kcal/mol, ΔE = 23.4 ± 0.6 kcal/mol  (loss of hydrogen fluoride)
- C[C@H](F)O[SiH2][C@H](C)F: Ea = 55.4 ± 0.6 kcal/mol, ΔE = -30.1 ± 0.6 kcal/mol
- CC(=[SiH2])OC(C)F.F: Ea = 62.8 ± 0.6 kcal/mol, ΔE = 35.1 ± 0.6 kcal/mol  (loss of hydrogen fluoride)
- C=C(F)[SiH3].CC(O)F: Ea = 67.4 ± 0.6 kcal/mol, ΔE = 20.4 ± 0.6 kcal/mol
- C=CF.CC(O)(F)[SiH3]: Ea = 74.1 ± 0.6 kcal/mol, ΔE = 26.9 ± 0.6 kcal/mol